Computed activation energies (electronic energies, gas phase; closed-shell steps only)

Start: C=C(C#N)C(=O)NCSO
→ C=C(C#N)C1(O)NCSO1: activation energy 40 ± 1 kcal/mol
→ C=C(C#N)/C(O)=N/CSO: activation energy 54 ± 1 kcal/mol
→ C=C(C#N)C(=O)NC=S.O: activation energy 55 ± 1 kcal/mol
→ C/C(C#N)=C([O-])\[NH+]=C\SO: activation energy 60 ± 1 kcal/mol
→ C=C1C(=N)N(CSO)C1=O: activation energy 72 ± 1 kcal/mol
→ C=C=C=N.O=C=NCSO: activation energy 75 ± 1 kcal/mol
→ C=C(C#N)C(=O)NC[SH]=O: activation energy 86 ± 1 kcal/mol
→ C=CC#N.O=C=NCSO: activation energy 94 ± 1 kcal/mol
Start: NC1(ON=O)CC1
→ NC(=O)CCN=O: activation energy 27 ± 1 kcal/mol
→ N=C1CC1.O=NO: activation energy 38 ± 1 kcal/mol
→ NC1=CC1.O=NO: activation energy 51 ± 1 kcal/mol
Start: CC(O)(S)NCO
→ CC(O)([S-])[NH2+]CO: activation energy 26 ± 1 kcal/mol
→ CC(=S)NCO.O: activation energy 33 ± 1 kcal/mol
→ CC(=O)S.NCO: activation energy 40 ± 1 kcal/mol
→ C=O.CC(N)(O)S: activation energy 47 ± 1 kcal/mol
→ C/C(S)=N/CO.O: activation energy 54 ± 1 kcal/mol
→ C=NC(C)(O)S.O: activation energy 59 ± 1 kcal/mol
Start: CCN(F)N(N)OC=N
→ CCN(F)N=N.N=CO: activation energy 9 ± 1 kcal/mol
Start: C#C[C@@H]1C[C@H]1CCl
→ C=C=CC/C=C/Cl: activation energy 62 ± 1 kcal/mol
→ C#C/C=C/CCCl: activation energy 62 ± 1 kcal/mol
→ C#CC/C=C/CCl: activation energy 62 ± 1 kcal/mol
→ C#CC(Cl)CC=C: activation energy 63 ± 2 kcal/mol
→ C=CCC=C=CCl: activation energy 63 ± 1 kcal/mol
→ C#CC(=C)CCCl: activation energy 71 ± 2 kcal/mol
→ ClCC1C=C=CC1: activation energy 71 ± 2 kcal/mol
→ C#CC1CC1=C.Cl: activation energy 73 ± 1 kcal/mol
→ C=C1[C@@H]2C[C@]12CCl: activation energy 88 ± 2 kcal/mol
Start: C=C(O)C(=O)SC
→ C=C([O-])C(=O)[SH+]C: activation energy 50 ± 1 kcal/mol
→ CSC1(O)CC1=O: activation energy 52 ± 1 kcal/mol
→ CC1(O)CSC1=O: activation energy 58 ± 1 kcal/mol
→ C=S.CC(O)=C=O: activation energy 66 ± 1 kcal/mol
→ C=C(O)C(=S)OC: activation energy 66 ± 1 kcal/mol
→ CSC1=C(O)CO1: activation energy 69 ± 1 kcal/mol
Start: O=N[C@@]1(F)N[C@@H]2C[C@@]1(F)SS2
→ O=N[C@@]1(F)N=CC[C@@]1(F)SS: activation energy 46 ± 1 kcal/mol
→ O=N[C@@]1(F)NC=C[C@@]1(F)SS: activation energy 47 ± 1 kcal/mol
→ F.O=NC1=N[C@@H]2C[C@@]1(F)SS2: activation energy 60 ± 1 kcal/mol
Start: C=C=NC(S)CCOC
→ CC#N.COCCC=S: activation energy 23 ± 1 kcal/mol
→ CC#N.COC/C=C\S: activation energy 37 ± 1 kcal/mol
→ C=C=[NH+]C([S-])CCOC: activation energy 41 ± 1 kcal/mol
→ C#C/N=C/CCOC.S: activation energy 58 ± 1 kcal/mol